Calculated reactions, lowest barriers found (gas phase, no zero-point energy; relative to the pair in contact; products in contact; ±3 kJ/mol)

COC(=O)COC(=O)OC.[Cl-]
1. CCl.COC(=O)COC(=O)[O-]; Ea = 72 kJ/mol, energy change -1 kJ/mol  (substitution at carbon)
2. COC(=O)OCCl.CO[C-]=O; Ea = 282 kJ/mol, energy change 245 kJ/mol  (substitution at carbon)